Isomers, calculated energies in kcal/mol (electronic energies, gas phase; best shapes found; machine-learned potential, ±0.6 kcal/mol)

isomer,energy
CC1=C(N[SiH3])CCC1,0.0
C=CC/C(C)=C/N[SiH3],20.8
C=CCC(C)/C=N/[SiH3],23.4
C[C@@H]1C[C@@]1(C)/C=N/[SiH3],23.6
C=C1C[C@@H](C)[C@H]1N[SiH3],26.9

isomer,energy
CC1COC(Cl)=CN1,0.0
C/C=N/C=C(/Cl)OC,16.0
C=CCO/C(Cl)=C\N,17.5
C/C=N\C=C(\Cl)OC,18.2

isomer,energy
C[C@@H]1[C@@H](F)CP1C#N,0.0
C/C=C(\F)CP=C=N,27.3
C=CC(F)CP=C=N,32.1

isomer,energy
C/C=C(\C=O)C(C)=N,0.0
C/C=C1\CON=C1C,21.8
C=CC1=C(C)NOC1,38.5
C=C1NOC/C1=C\C,42.8
C/C=C1/[C]N(C)OC1,61.6
C/C(N=O)=C1/CC1C,65.2

isomer,energy
CC1=CCC=C1F,0.0
C=C1CCC=C1F,2.8
C=C1C=C(C)C1F,26.5
C=C1C=C(F)C1C,27.6
C=C1C(F)=CC1C,28.2
CC1=C(F)[C@@H]2C[C@H]12,44.2

isomer,energy
O=C=CC1=PC(F)OCO1,0.0
O=CC#CPC(F)OC=O,13.1
O=C=C=C1OCOC(F)P1,18.6
O=C=C=C(OCO)/P=C/F,26.1
O=C=C=C=PC(F)OCO,30.5
O=C=C=C(OCO)/P=C\F,31.4
O=CC1=P2=C1OCOC2F,31.8
OC#CC1=PC(F)OCO1,33.9